Computed barriers and reaction energies (gas phase, electronic energies; relative to separate molecules; ±0.5 kcal/mol)

C=C[C:4](OC)=[CH2:3].C[C:2]#CC1=[CH:1]CC1>>C=C[C@@:4]1(OC)[C@@H:1]2CCC2=C=[C:2](C)[CH2:3]1
formed C1-C4, C2-C3
activation energy 28.0 kcal/mol, ΔE = -10.4 kcal/mol